Computed reactions, easiest found (gas phase, electronic energies; reactants and products apart; closed-shell steps only; from a machine-learned potential)

Reactions of CCN1SC1C#COCF
→ CCN([S-])C=C=C=[O+]CF: ΔE = -0.39 ± 0.03 eV   activation energy 1.21 ± 0.03 eV  (ring opening)
→ C/C=N\SC=C=COCF: ΔE = -1.04 ± 0.03 eV   activation energy 1.61 ± 0.03 eV
→ C/C=N/SC=C=COCF: ΔE = -0.99 ± 0.03 eV   activation energy 1.67 ± 0.03 eV
→ CC[N+]12SC1[C-]=C2OCF: ΔE = 2.15 ± 0.03 eV   activation energy 2.32 ± 0.03 eV  (ring closure (ring of 4))

---

Reactions of CS/C(=C\F)N1CCC1
→ CSC1=NCCCC1F: ΔE = -1.71 ± 0.03 eV   activation energy 2.79 ± 0.09 eV  ([1,3] shift of a group)
→ CSCCCN=C=CF: ΔE = 0.17 ± 0.03 eV   activation energy 3.31 ± 0.09 eV

---

Reactions of CCC(=S)C(=O)C=N
→ C#N.CCC(S)=C=O: ΔE = 0.56 ± 0.02 eV   activation energy 1.74 ± 0.02 eV  (loss of hydrogen cyanide)
→ C/C=C1/SC1(O)C=N: ΔE = 0.43 ± 0.02 eV   activation energy 2.16 ± 0.03 eV
→ CCC1(S)N=CC1=O: ΔE = 0.41 ± 0.02 eV   activation energy 3.03 ± 0.03 eV
→ CC/C(S)=C(\O)C#N: ΔE = -0.36 ± 0.02 eV   activation energy 3.22 ± 0.03 eV

---

Reactions of O=C1SSCC(S)C1=O
→ O=C1SC(CSS)C1=O: ΔE = 0.13 ± 0.03 eV   activation energy 1.63 ± 0.03 eV
→ O=C1SSC[C@H]2S[C@@]12O: ΔE = -0.01 ± 0.03 eV   activation energy 1.69 ± 0.03 eV
→ O=C1[C@H]2CSS[C@]1(O)S2: ΔE = 0.30 ± 0.03 eV   activation energy 1.79 ± 0.03 eV
→ O=C1SSC[C@H]2S[C@]12O: ΔE = 1.00 ± 0.03 eV   activation energy 1.90 ± 0.03 eV
→ O=C=C(O)SSCC=S: ΔE = 1.54 ± 0.03 eV   activation energy 2.24 ± 0.03 eV
→ O=CSSCC1SC1=O: ΔE = 0.58 ± 0.03 eV   activation energy 2.49 ± 0.03 eV
→ C=C(S)C(=O)C(=O)SS: ΔE = 0.45 ± 0.03 eV   activation energy 2.52 ± 0.03 eV
→ O=C(C(O)=S)C(S)C=S: ΔE = 0.72 ± 0.03 eV   activation energy 2.54 ± 0.03 eV
→ CSSC(=O)C(=O)C=S: ΔE = 0.71 ± 0.03 eV   activation energy 3.28 ± 0.09 eV

---

Reactions of CC(O)CNBr.S=CCC1=CC1
→ C[C@H](CNBr)O[C@@H](S)CC1=CC1: ΔE = -0.70 ± 0.04 eV   activation energy 1.11 ± 0.04 eV  (addition)
→ CC(CNBr)OSCCC1=CC1: ΔE = -0.27 ± 0.04 eV   activation energy 2.31 ± 0.04 eV  (addition)

---

Reactions of NC(O)/C(S)=N/S
→ N.O=CC(=S)NS: ΔE = 0.35 ± 0.02 eV   activation energy 1.54 ± 0.02 eV  (loss of ammonia)

---

Reactions of OC1ON=C1S
→ O=N/C(S)=C/O: ΔE = -0.13 ± 0.02 eV   activation energy 1.07 ± 0.02 eV  (ring opening)
→ N#CS.O=CO: ΔE = -2.24 ± 0.02 eV   activation energy 1.53 ± 0.09 eV  (retro-[2+2] cycloaddition)
→ O=C/C(S)=N\O: ΔE = -0.64 ± 0.02 eV   activation energy 1.85 ± 0.02 eV
→ OC1ONC1=S: ΔE = -0.03 ± 0.02 eV   activation energy 1.94 ± 0.02 eV  ([1,3] hydrogen shift)
→ O=CC(S)N=O: ΔE = 0.19 ± 0.02 eV   activation energy 2.76 ± 0.02 eV

---

Reactions of CC([O-])S(C)=O
→ C=S([O-])C(C)O: ΔE = 0.56 ± 0.02 eV   activation energy 0.73 ± 0.02 eV  ([1,4] hydrogen shift)
→ [CH2-]C(O)S(C)=O: ΔE = 1.42 ± 0.02 eV   activation energy 2.13 ± 0.02 eV  ([1,3] hydrogen shift)
→ COC(C)S[O-]: ΔE = 0.31 ± 0.02 eV   activation energy 2.41 ± 0.02 eV  ([1,3] shift of a group)
→ C/C(O)=S(/C)[O-]: ΔE = 1.34 ± 0.02 eV   activation energy 2.66 ± 0.02 eV  ([1,2] hydrogen shift)